Loss of carbon dioxide, calculated (gas phase, electronic energies; closed-shell steps only; from a machine-learned potential)

(barrier; kcal/mol)
O=COC/C=C(\[SiH3])Br → C=CC([SiH3])Br.O=C=O: 55.4 ± 0.6
O=C(O)CCCc1ccc(F)cc1 → CCCc1ccc(F)cc1.O=C=O: 78.9 ± 0.9
O=C(O)CCCc1ccco1 → CCCc1ccco1.O=C=O: 79.2 ± 0.4
C=C1OCOC1OC=O → CC1=COCO1.O=C=O: 52.3 ± 0.4
O=C(O)CCCc1ccncc1 → CCCc1ccncc1.O=C=O: 77.6 ± 0.8
C/C=C/C(S)(CF)C(=O)O → CC/C=C(/S)CF.O=C=O: 44.5 ± 0.7